Calculated relative energies of isomers, kcal/mol (electronic energies, gas phase; best shapes found)

| isomer | energy |
|---|---|
| NC1CSCP(S)C1 | 0.0 |
| NC1CSCPSC1 | 13.0 ± 0.6 |
| CC(=N)CSCPS | 16.6 ± 0.6 |
| C=C(N)CSCPS | 19.6 ± 0.6 |

| isomer | energy |
|---|---|
| C/C=C(/F)C1(C)CCC1 | 0.0 |
| C[C@@H]1CC2(CCC2)[C@@H]1F | 3.2 ± 0.6 |
| C=CCC1(CF)CCC1 | 3.3 ± 0.6 |

| isomer | energy |
|---|---|
| CS/C=C/[N+](=O)[O-] | 0.0 |
| CS/C=C/ON=O | 2.2 ± 0.5 |
| CSC1C=[N+]([O-])O1 | 20.7 ± 0.5 |
| C[S+]=C=CN([O-])O | 37.7 ± 0.5 |
| CSC=C=[N+]([O-])O | 40.4 ± 0.5 |

| isomer | energy |
|---|---|
| C/C=C/C(Br)=C\C | 0.0 |
| C/C=C\C(Br)=C\C | 1.7 ± 0.5 |
| C[C@@H]1C(Br)=C[C@@H]1C | 9.2 ± 0.5 |
| C[C@H]1[C@@H]2[C@@H](Br)[C@@]21C | 25.8 ± 0.5 |

| isomer | energy |
|---|---|
| CC(C)/C=C\ON=O | 0.0 |
| CC(C)/C=C\[N+](=O)[O-] | 0.9 ± 0.6 |
| CC1C=CN(O)OC1 | 9.6 ± 0.6 |
| CC(C)C1C=[N+]([O-])O1 | 17.6 ± 0.6 |
| C[C@@H]1C[C@H]1/C=[N+](/[O-])O | 17.8 ± 0.6 |
| CC(C)C=C=[N+]([O-])O | 36.9 ± 0.6 |

| isomer | energy |
|---|---|
| C=C/N=C(C)\C=C(/C)N(C)N | 0.0 |
| C/C=N/C(C)=C/[C-](C)[N+](C)=N | 6.2 ± 0.8 |
| C/C=N/C(C)=C=C(C)N(C)N | 12.6 ± 0.8 |

| isomer | energy |
|---|---|
| CNC(O)C=O | 0.0 |
| C/N=C/C(O)O | 0.2 ± 0.4 |
| CN[C@@H]1O[C@H]1O | 16.9 ± 0.4 |

| isomer | energy |
|---|---|
| C/C=C(/C(C)C)C(C)C=C=O | 0.0 |
| C=C[C@@]1(C(C)C)[C@H](C)[C@H]1C=O | 2.9 ± 0.4 |
| C=C[C@]1(C(C)C)[C@H](C)[C@@H]1C=O | 4.1 ± 0.5 |

| isomer | energy |
|---|---|
| C=N[C@@]1([C@H](C)SC)CS1 | 0.0 |
| C/N=C(\C=S)C(C)SC | 2.7 ± 0.7 |
| CN/C(C=S)=C(\C)SC | 2.8 ± 0.7 |
| C[N-]/C(C=[SH+])=C(\C)SC | 47.6 ± 2.1 |

| isomer | energy |
|---|---|
| CCC(=O)CC(C)NC=O | 0.0 |
| C/C=C(\O)CC(C)NC=O | 10.0 ± 0.7 |
| CCC(=O)CC(C)/N=C/O | 10.8 ± 0.7 |
| C/C=C1/C[C@@H](C)N[C@H](O)O1 | 19.2 ± 0.7 |
| C/C=C(/CC(C)N)OC=O | 19.5 ± 0.7 |
| C/C=N\C(O)O/C(C)=C\C | 38.3 ± 0.7 |